Calculated relative energies of isomers, eV (electronic energies, gas phase; best shapes found; from a machine-learned potential, ±0.03 eV)

CC1(OCF)CCNC1 < C=CC(C)(CN)OCF < C[C@H]1NC[C@]1(C)OCF < C[C@H]1[C@H](N)[C@@]1(C)OCF
0.00, 0.45, 0.64, 0.67